Ring closure (ring of 4): 12 computed examples (electronic energies, gas phase; closed-shell steps only; machine-learned potential)

reaction energy in kcal/mol
C=CC1=C(F)PCNO1 → FC12CC=C1ONCP2: +10.4 ± 0.6
C=C(/C=C\O)N=S → OC1C=C(N=S)C1: +12.0 ± 2.1
C=CN=C=CC → C/C=C1\CC=N1: -1.9 ± 0.4
C=C1/C(=C\F)C1C → C[C@H]1C2=C1[C@@H](F)C2: +44.6 ± 0.5
C=C(/C(Cl)=C/F)C(C)O → C[C@H](O)C1=C(Cl)[C@@H](F)C1: +2.4 ± 0.6
C=C(O)/C=C(\C)CS → CC1(CS)C=C(O)C1: +7.4 ± 0.6
C#CC(C)(N)OCN → CC1(OCN)[C-]=C[NH2+]1: +53.3 ± 0.6
C=N/C(N)=C(\N)O → NC1=NCC1(N)O: +0.2 ± 0.5
CC=C=C(O)/C(Cl)=C/C → C/C=C1/C(O)=C(Cl)C1C: -9.6 ± 0.6
C/N=C(/C)C=C=O → CC1=CC(=O)N1C: +5.9 ± 0.5
CB(C)SC(=O)S → C[B-]1(C)OC(S)=[S+]1: -3.1 ± 0.5
CC1=C=CN=C(C)C1O → CC1=C2C=N[C@]2(C)[C@@H]1O: +22.0 ± 0.6